Calculated reactions, lowest barriers found (gas phase, no zero-point energy; reactants and products apart; closed-shell steps only; from a machine-learned potential)

From C/C=C/C=C(/P)CO

| product | barrier (kcal/mol) | reaction energy (kcal/mol) | kind |
|---|---|---|---|
| CC/C=C\C(P)=C\O | 35.3 ± 0.6 | -3.1 ± 0.6 | [1,5] hydrogen shift |
| C[C@@H]1C=C[C@]1(P)CO | 45.6 ± 0.6 | 12.1 ± 0.6 | ring closure (ring of 4) |
| C=C(P)/C=C\C(C)O | 51.9 ± 0.6 | 2.3 ± 0.6 | [1,5] shift of a group |
| C/C=C/CC(=P)CO | 59.0 ± 0.6 | 2.9 ± 0.6 | [1,3] hydrogen shift |
| C/C=C/CC1(P)CO1 | 73.9 ± 0.6 | 14.7 ± 0.6 |  |
| C=C(P)C=C=CC.O | 78.5 ± 0.6 | 22.6 ± 0.6 | loss of water |
| C/C=C/[C@@H]1C[C@@]1(O)P | 79.3 ± 2.1 | 8.5 ± 0.6 |  |

From C=CC(C)(F)N(C)C

| product | barrier (kcal/mol) | reaction energy (kcal/mol) | kind |
|---|---|---|---|
| C/C=C(/C)F.C=NC | 48.4 ± 0.6 | 17.2 ± 0.6 |  |
| C=[C-]C(C)(F)[NH+](C)C | 70.2 ± 0.6 | 66.8 ± 0.6 | [1,3] hydrogen shift |
| C=CC(=C)F.CNC | 71.3 ± 0.6 | 24.3 ± 0.6 | loss of dimethylamine |
| C[C@@H]1CN(C)[C@]1(C)F | 94.0 ± 0.6 | -4.6 ± 0.6 |  |

From CSC(N)C#N.C[SiH2]C(O)S

| product | barrier (kcal/mol) | reaction energy (kcal/mol) | kind |
|---|---|---|---|
| C[SiH2][C@@H](O)SC(=N)[C@@H](N)SC | 52.3 ± 0.8 | -12.8 ± 0.8 | addition |

From CCC(CO)NCOC

| product | barrier (kcal/mol) | reaction energy (kcal/mol) | kind |
|---|---|---|---|
| C=NC(CC)CO.CO | 58.7 ± 0.6 | 15.4 ± 0.6 | loss of methanol |
| CCC(=N)CO.COC | 85.3 ± 0.6 | 14.4 ± 0.6 |  |
| C=O.CCCNCOC | 97.5 ± 0.7 | 21.9 ± 0.6 | loss of formaldehyde |
| C.CCC(CO)NC=O | 102.3 ± 0.7 | -18.3 ± 0.6 | loss of methane |
| CC/C=N/COC.CO | 111.0 ± 0.7 | 21.8 ± 0.6 | loss of methanol |
| CC.COC/N=C\CO | 111.7 ± 0.6 | 24.0 ± 0.6 | loss of ethane |

From NOCC(=O)C[SiH3]

| product | barrier (kcal/mol) | reaction energy (kcal/mol) | kind |
|---|---|---|---|
| C=C(O)C[SiH3].N=O | 50.6 ± 0.5 | 33.0 ± 0.5 |  |
| NO/C=C(\O)C[SiH3] | 51.3 ± 0.5 | 8.4 ± 0.5 |  |
| N.O=CC(=O)C[SiH3] | 57.3 ± 0.5 | -30.5 ± 0.5 | loss of ammonia |
| NOC/C(O)=C/[SiH3] | 62.7 ± 0.5 | 8.4 ± 0.5 | [1,3] hydrogen shift |
| NO/C=C(/O)C[SiH3] | 67.9 ± 0.5 | 12.1 ± 0.5 | [1,3] hydrogen shift |

From CC(=N)[Si](C)(N)O

| product | barrier (kcal/mol) | reaction energy (kcal/mol) | kind |
|---|---|---|---|
| CC(C)(N)[Si](N)=O | 51.7 ± 0.5 | 21.4 ± 0.5 |  |
| C.CC(=N)[Si](N)=O | 63.9 ± 0.5 | 35.0 ± 0.5 | loss of methane |
| C=[Si](N)C(C)=N.O | 77.2 ± 0.5 | 78.8 ± 0.5 | loss of water |
| C.C[Si](N)(O)C#N | 97.3 ± 0.5 | -5.8 ± 0.5 | loss of methane |